Lowest calculated barriers found (gas phase, electronic energies; relative to separate molecules; products apart, ions in contact; closed-shell steps only; machine-learned potential)

{
 "reactant": "CCN(N)C#C/C(C)=N/O",
 "reactions_kj_mol": [
  {
   "product": "C/C(C=C=NN)=N\\O.C=C",
   "reaction_energy": 25,
   "barrier": 201,
   "error": 3,
   "type": "loss of ethylene"
  },
  {
   "product": "CCN(N)C#C/C(C)=[NH+]/[O-]",
   "reaction_energy": 29,
   "barrier": 232,
   "error": 3,
   "type": "[1,2] hydrogen shift"
  },
  {
   "product": "CC[N+](=N)/[C-]=C/C(C)=N/O",
   "reaction_energy": 38,
   "barrier": 241,
   "error": 3,
   "type": "[1,4] hydrogen shift"
  }
 ]
}

{
 "reactant": "C[C@H]1C[C@]1(C)[C@H](F)CN",
 "reactions_kj_mol": [
  {
   "product": "CC(C)=C(C)C(F)CN",
   "reaction_energy": -21,
   "barrier": 302,
   "error": 9
  },
  {
   "product": "C=N.C[C@H]1C[C@]1(C)CF",
   "reaction_energy": 105,
   "barrier": 461,
   "error": 3
  }
 ]
}

{
 "reactant": "C/[O+]=C(/O)CC(C)(C)C",
 "reactions_kj_mol": [
  {
   "product": "CC(C)(C)CC#[O+].CO",
   "reaction_energy": 72,
   "barrier": 192,
   "error": 2,
   "type": "loss of methanol"
  }
 ]
}

{
 "reactant": "C=CNPC.N[C@H]1C[C@@H]1Cl",
 "reactions_kj_mol": [
  {
   "product": "CPNCCN[C@H]1C[C@@H]1Cl",
   "reaction_energy": -57,
   "barrier": 246,
   "error": 3,
   "type": "addition"
  }
 ]
}

{
 "reactant": "N=C1CC(N)=C(CP)C1",
 "reactions_kj_mol": [
  {
   "product": "C=C1CC(=N)CC1=N.P",
   "reaction_energy": 105,
   "barrier": 210,
   "error": 3
  },
  {
   "product": "CC(=N)CC(=C=N)CP",
   "reaction_energy": 105,
   "barrier": 451,
   "error": 3
  }
 ]
}

{
 "reactant": "CCC(=N)N1CCC1",
 "reactions_kj_mol": [
  {
   "product": "C1CNC1.CCC#N",
   "reaction_energy": 62,
   "barrier": 263,
   "error": 2
  },
  {
   "product": "CC/C=N/C(=N)CC",
   "reaction_energy": -46,
   "barrier": 299,
   "error": 9
  },
  {
   "product": "CC.N#CN1CCC1",
   "reaction_energy": 76,
   "barrier": 442,
   "error": 2,
   "type": "loss of ethane"
  },
  {
   "product": "C=C.N=CN1CCC1",
   "reaction_energy": 124,
   "barrier": 480,
   "error": 3,
   "type": "loss of ethylene"
  }
 ]
}

{
 "reactant": "O=P(O)(O)CC(F)F",
 "reactions_kj_mol": [
  {
   "product": "O=P([O-])([OH2+])CC(F)F",
   "reaction_energy": 140,
   "barrier": 194,
   "error": 2,
   "type": "[1,3] hydrogen shift"
  },
  {
   "product": "OP(O)(O)=CC(F)F",
   "reaction_energy": 151,
   "barrier": 255,
   "error": 2,
   "type": "[1,3] hydrogen shift"
  },
  {
   "product": "C=CF.O=P(O)(O)F",
   "reaction_energy": 11,
   "barrier": 275,
   "error": 2
  },
  {
   "product": "F.O=P(O)(O)/C=C/F",
   "reaction_energy": 88,
   "barrier": 286,
   "error": 2,
   "type": "loss of hydrogen fluoride"
  },
  {
   "product": "CC(F)F.O=P(=O)O",
   "reaction_energy": 164,
   "barrier": 290,
   "error": 2
  },
  {
   "product": "OP1(O)(O)CC1(F)F",
   "reaction_energy": 266,
   "barrier": 303,
   "error": 2
  }
 ]
}

{
 "reactant": "CC#CC(Cl)CC[O-]",
 "reactions_kj_mol": [
  {
   "product": "C[C-]=C=C(Cl)CCO",
   "reaction_energy": 2,
   "barrier": 31,
   "error": 2,
   "type": "[1,4] hydrogen shift"
  },
  {
   "product": "CC1=[C-]C(Cl)CCO1",
   "reaction_energy": -34,
   "barrier": 48,
   "error": 2,
   "type": "ring closure (ring of 6)"
  },
  {
   "product": "C/[C-]=C1\\OCCC1Cl",
   "reaction_energy": 3,
   "barrier": 51,
   "error": 2,
   "type": "ring closure (ring of 5)"
  },
  {
   "product": "C=CC#CC.C=O.[Cl-]",
   "reaction_energy": -99,
   "barrier": 52,
   "error": 2
  },
  {
   "product": "CC#C/C=C/CO.[Cl-]",
   "reaction_energy": -181,
   "barrier": 127,
   "error": 2,
   "type": "loss of chloride"
  },
  {
   "product": "CC#CC(Cl)C[CH-]O",
   "reaction_energy": 137,
   "barrier": 245,
   "error": 2,
   "type": "[1,2] hydrogen shift"
  }
 ]
}

{
 "reactant": "[O-]CC[C@H](Cl)[C@@H]1CO1",
 "reactions_kj_mol": [
  {
   "product": "[O-][C@H]1COCC[C@@H]1Cl",
   "reaction_energy": -106,
   "barrier": 58,
   "error": 2,
   "type": "[1,6] shift of a group"
  },
  {
   "product": "[O-]C/C=C(\\Cl)CCO",
   "reaction_energy": -51,
   "barrier": 65,
   "error": 2
  },
  {
   "product": "OCC[C@H](Cl)[C@@H]1[CH-]O1",
   "reaction_energy": 63,
   "barrier": 65,
   "error": 2,
   "type": "[1,6] hydrogen shift"
  },
  {
   "product": "OCC[C-](Cl)C1CO1",
   "reaction_energy": 57,
   "barrier": 71,
   "error": 2,
   "type": "[1,4] hydrogen shift"
  },
  {
   "product": "[O-]C[C@H]1OCC[C@@H]1Cl",
   "reaction_energy": -79,
   "barrier": 76,
   "error": 2
  },
  {
   "product": "OCC/C=C1/CO1.[Cl-]",
   "reaction_energy": -90,
   "barrier": 76,
   "error": 2,
   "type": "loss of chloride"
  },
  {
   "product": "C=CC1CO1.C=O.[Cl-]",
   "reaction_energy": -70,
   "barrier": 116,
   "error": 2
  },
  {
   "product": "OC/C=C/C1CO1.[Cl-]",
   "reaction_energy": -121,
   "barrier": 155,
   "error": 2,
   "type": "loss of chloride"
  },
  {
   "product": "O=C/C=C\\CCO.[Cl-]",
   "reaction_energy": -242,
   "barrier": 176,
   "error": 2,
   "type": "loss of chloride"
  },
  {
   "product": "[O-]C[C@@H]1OCC[C@@H]1Cl",
   "reaction_energy": -56,
   "barrier": 176,
   "error": 2
  },
  {
   "product": "[CH2-]O[C@@H]1OCC[C@@H]1Cl",
   "reaction_energy": 103,
   "barrier": 195,
   "error": 2
  }
 ]
}

{
 "reactant": "C=C/C(C)=C(\\O)NO",
 "reactions_kj_mol": [
  {
   "product": "C/C=C(/C)C(=O)NO",
   "reaction_energy": -85,
   "barrier": 89,
   "error": 2,
   "type": "[1,5] hydrogen shift"
  },
  {
   "product": "C=CC(=C)C(=N)O.O",
   "reaction_energy": -137,
   "barrier": 132,
   "error": 9,
   "type": "loss of water"
  },
  {
   "product": "C=C/C(C)=C(\\[O-])[NH2+]O",
   "reaction_energy": 55,
   "barrier": 164,
   "error": 2,
   "type": "[1,3] hydrogen shift"
  }
 ]
}

{
 "reactant": "COC(=O)C(Cl)CC[O-]",
 "reactions_kj_mol": [
  {
   "product": "CO/C([O-])=C(/Cl)CCO",
   "reaction_energy": -48,
   "barrier": 13,
   "error": 3,
   "type": "[1,4] hydrogen shift"
  },
  {
   "product": "C=CC(=O)OC.C=O.[Cl-]",
   "reaction_energy": -69,
   "barrier": 46,
   "error": 3
  },
  {
   "product": "COC(=O)/C=C/CO.[Cl-]",
   "reaction_energy": -133,
   "barrier": 125,
   "error": 3,
   "type": "loss of chloride"
  }
 ]
}

{
 "reactant": "COCO[P+](O)(O)OCC(=O)O",
 "reactions_kj_mol": [
  {
   "product": "C=O.CO[P+](O)(O)OCC(=O)O",
   "reaction_energy": 46,
   "barrier": 270,
   "error": 4,
   "type": "loss of formaldehyde"
  }
 ]
}